Computed reactions and their energies (gas phase, electronic energies; products apart; closed-shell steps only; ±0.6 kcal/mol)

From COCSCC(C)C
1. C=O.CSCC(C)C; reaction energy +9 kcal/mol
2. C=C(C)C.COCS; reaction energy +20 kcal/mol
3. CCC(C)SCOC; reaction energy -1 kcal/mol